Reactions found by calculation (gas phase, electronic energies; products apart; closed-shell steps only)

reactant: C[C:1](CCN)([CH3:2])[O:3]P
product: C[C:1](CCN)=[CH2:2].P[OH:3]
bonds: broken C1-O3, C2-H4; formed O3-H4
barrier: 247 ± 2 kJ/mol
reaction energy: 72 ± 2 kJ/mol

reactant: C[C:1](C)([CH2:2]CN)[O:3]P
product: C[C:1](C)=[CH:2]CN.P[OH:3]
bonds: broken C1-O3, C2-H4; formed O3-H4
barrier: 248 ± 2 kJ/mol
reaction energy: 72 ± 2 kJ/mol

reactant: C[C:1](C)(CCN)[O:2][PH2:3]
product: C[CH:1](C)CCN.[O:2]=[PH:3]
bonds: broken C1-O2, P3-H4; formed C1-H4
barrier: 271 ± 9 kJ/mol
reaction energy: 66 ± 2 kJ/mol

reactant: CC(C)(OP)[CH2:1][CH2:2][NH2:3]
product: CC(C)(OP)[CH:1]=[CH2:2].[NH3:3]
bonds: broken C1-H4, C2-N3; formed N3-H4
barrier: 285 ± 3 kJ/mol
reaction energy: 70 ± 2 kJ/mol

reactant: CC(C)(OP)[CH2:1][CH2:2][NH2:3]
product: CC(C)(OP)[CH3:1].[CH2:2]=[NH:3]
bonds: broken C1-C2, N3-H4; formed C1-H4
barrier: 447 ± 2 kJ/mol
reaction energy: 92 ± 2 kJ/mol

reactant: C[C:2](OP)([CH3:1])[CH2:3]CN
product: C[C:2](OP)=[CH2:1].NC[CH3:3]
bonds: broken C1-H4, C2-C3; formed C3-H4
barrier: 475 ± 2 kJ/mol
reaction energy: 97 ± 2 kJ/mol